Calculated reaction path (gas phase, no zero-point energy; ±0.04 eV)

CCC/C=C(\N=O)C(Cl)CC → CC[C@H]1CC([C@H](Cl)CC)=NO1

Start (Å)
C 0.085 -2.873 1.788
C 0.042 -2.957 0.269
C -1.092 -2.127 -0.345
C -0.971 -0.672 -0.027
C -0.413 0.303 -0.767
N 0.102 0.119 -2.097
O 0.571 -0.983 -2.321
C -0.424 1.738 -0.340
Cl -1.740 2.609 -1.219
C 0.905 2.442 -0.562
C 0.944 3.846 0.020
H -0.868 -3.176 2.223
H 0.297 -1.858 2.125
H 0.859 -3.521 2.197
H -0.095 -3.996 -0.036
H 0.988 -2.622 -0.157
H -1.099 -2.280 -1.422
H -2.044 -2.481 0.057
H -1.413 -0.343 0.908
H -0.707 1.788 0.710
H 1.117 2.458 -1.631
H 1.672 1.822 -0.090
H 0.192 4.480 -0.445
H 1.919 4.300 -0.141
H 0.754 3.827 1.094

Saddle point (Å), 2.07 eV above the start
C 0.168 -3.092 1.868
C 0.100 -3.309 0.364
C -0.354 -2.133 -0.445
C -0.411 -0.793 0.058
C -0.201 0.321 -0.812
N 0.622 0.144 -1.853
O 0.877 -1.009 -2.280
C -0.535 1.709 -0.399
Cl -2.102 2.214 -1.188
C 0.546 2.735 -0.690
C 0.241 4.109 -0.115
H -0.812 -2.847 2.279
H 0.859 -2.292 2.131
H 0.515 -3.999 2.357
H -0.526 -4.171 0.130
H 1.097 -3.552 -0.016
H -0.652 -2.287 -1.467
H -1.480 -1.466 -0.003
H -0.265 -0.656 1.125
H -0.780 1.718 0.663
H 0.711 2.784 -1.764
H 1.465 2.341 -0.252
H -0.628 4.554 -0.596
H 1.089 4.775 -0.257
H 0.039 4.048 0.955

Product (Å), -1.41 eV from the start
C 0.862 -3.139 1.295
C 0.201 -3.279 -0.068
C -0.083 -1.961 -0.759
C -0.936 -0.943 -0.015
C -0.178 0.310 -0.344
N 0.976 0.095 -0.853
O 1.177 -1.276 -0.982
C -0.630 1.698 -0.045
Cl -2.222 1.947 -0.868
C 0.352 2.779 -0.454
C -0.082 4.171 -0.027
H 0.210 -2.645 2.014
H 1.780 -2.561 1.217
H 1.107 -4.119 1.701
H -0.742 -3.823 0.016
H 0.842 -3.866 -0.727
H -0.515 -2.146 -1.746
H -1.963 -0.914 -0.367
H -0.948 -1.096 1.067
H -0.869 1.778 1.017
H 0.496 2.726 -1.532
H 1.310 2.522 0.001
H -1.024 4.451 -0.493
H 0.670 4.906 -0.313
H -0.210 4.227 1.054

Bond lengths, start to saddle to product (Å; atoms in order): C3–H18 1.09, 1.38, 2.19; C3–O7 2.82, 2.48, 1.45; C4–H18 2.11, 1.26, 1.09


CCC(BN)C(C)C → CCCB(N)C(C)C

Start (Å)
C -1.908 0.713 1.622
C -1.529 -0.328 0.575
C -0.387 0.110 -0.360
B -0.147 -1.030 -1.430
N -0.518 -0.852 -2.760
C 0.897 0.515 0.393
C 1.981 0.928 -0.597
C 1.419 -0.574 1.324
H -2.772 0.389 2.200
H -1.092 0.895 2.320
H -2.157 1.663 1.148
H -1.261 -1.265 1.070
H -2.408 -0.553 -0.033
H -0.735 1.011 -0.886
H 0.317 -2.092 -1.134
H -0.913 0.005 -3.106
H -0.420 -1.564 -3.461
H 0.664 1.391 1.006
H 1.624 1.711 -1.268
H 2.863 1.304 -0.077
H 2.292 0.079 -1.210
H 2.337 -0.243 1.812
H 0.701 -0.822 2.105
H 1.644 -1.487 0.773

Saddle point (Å), 3.21 eV above the start
C -1.952 0.948 1.867
C -1.968 -0.223 0.873
C -1.425 0.229 -0.426
B -0.158 -0.197 -1.129
N 0.043 0.390 -2.491
C 1.183 0.058 -0.069
C 2.430 0.052 -0.945
C 1.337 -0.949 1.059
H -2.387 0.642 2.817
H -0.933 1.285 2.050
H -2.526 1.792 1.485
H -1.421 -1.076 1.262
H -3.007 -0.534 0.723
H -2.066 0.991 -0.886
H -0.225 -1.440 -0.999
H -0.766 0.342 -3.092
H 0.824 0.020 -3.010
H 1.074 1.060 0.352
H 2.392 0.829 -1.705
H 3.310 0.229 -0.322
H 2.559 -0.915 -1.436
H 2.243 -0.731 1.629
H 0.506 -0.940 1.761
H 1.428 -1.960 0.660

Product (Å), -0.37 eV from the start
C -1.824 1.687 1.067
C -1.863 0.166 1.041
C -1.524 -0.394 -0.345
B -0.051 -0.070 -0.831
N 0.150 0.390 -2.135
C 1.196 -0.290 0.129
C 2.540 0.108 -0.476
C 1.250 -1.744 0.616
H -2.050 2.078 2.059
H -0.841 2.061 0.776
H -2.551 2.103 0.368
H -1.156 -0.228 1.776
H -2.852 -0.175 1.353
H -2.262 -0.030 -1.068
H -1.639 -1.484 -0.326
H -0.603 0.539 -2.782
H 1.058 0.589 -2.517
H 1.028 0.337 1.013
H 2.554 1.155 -0.783
H 3.355 -0.036 0.235
H 2.769 -0.502 -1.353
H 2.079 -1.893 1.311
H 0.331 -2.039 1.123
H 1.399 -2.428 -0.222

Bond lengths, start to saddle to product (Å; atoms in order): C3–C6 1.54, 2.64, 2.76; B4–H15 1.20, 1.25, 2.19; C3–H15 2.44, 2.13, 1.10; B4–C6 2.61, 1.73, 1.59


C=C(Br)C#CC(C=O)N=S → C=C(Br)C#C/C(C=O)=N/S ([1,3] hydrogen shift)

Start (Å)
C 1.263 0.206 -3.091
C 0.306 0.729 -2.324
Br -0.727 2.196 -2.939
C -0.027 0.280 -1.020
C -0.318 -0.078 0.095
C -0.673 -0.490 1.441
C -0.504 0.657 2.471
O -0.294 1.794 2.180
N 0.168 -1.597 1.902
S -0.422 -2.475 3.064
H 1.472 0.602 -4.072
H 1.841 -0.628 -2.722
H -1.734 -0.762 1.508
H -0.622 0.307 3.513

Saddle point (Å), 1.64 eV above the start
C 1.175 0.165 -3.229
C 0.310 0.720 -2.377
Br -0.777 2.176 -2.913
C 0.121 0.305 -1.036
C -0.041 -0.035 0.114
C -0.321 -0.454 1.444
C -0.541 0.665 2.467
O -0.723 1.805 2.173
N 0.297 -1.573 1.957
S -0.788 -2.223 2.971
H 1.281 0.533 -4.237
H 1.786 -0.663 -2.901
H -1.542 -0.950 2.074
H -0.508 0.271 3.503

Product (Å), -0.80 eV from the start
C 1.629 0.176 -3.150
C 0.746 0.834 -2.395
Br -0.041 2.444 -3.015
C 0.317 0.415 -1.114
C -0.053 0.052 -0.020
C -0.497 -0.360 1.271
C -1.235 0.655 2.081
O -1.444 1.777 1.690
N -0.231 -1.570 1.639
S -0.593 -2.352 3.047
H 1.917 0.541 -4.123
H 2.065 -0.739 -2.777
H -1.264 -1.459 3.803
H -1.585 0.328 3.070

Bond lengths, start to saddle to product (Å; atoms in order): C6–H13 1.10, 1.46, 2.86; S10–H13 2.66, 1.73, 1.35